Calculated barriers (gas phase, no zero-point energy; relative to separate molecules)

reaction, barrier (kcal/mol)
CC/C(=C/CCl)CN>>C=C/C(=C\N)CC.Cl,43.9 ± 0.6
CC/C(=C/CCl)CN>>C=C/C(=C\C)CN.Cl,53.8 ± 0.6
CC/C(=C/CCl)CN>>C=C(/C=C\Cl)CC.N,53.9 ± 0.6
CC/C(=C/CCl)CN>>C=C(/C=C/Cl)CC.N,56.9 ± 0.6
CC/C(=C/CCl)CN>>C=C(CC)C(N)CCl,72.7 ± 0.6
CC/C(=C/CCl)CN>>CCC1(CCCl)CN1,75.3 ± 0.6
CC/C(=C/CCl)CN>>C=N.CC/C=C/CCl,104.6 ± 0.6
C/C=N\CC#CN>>C/C=[NH+]\CC#C[NH-],49.5 ± 0.5
C/C=N\CC#CN>>N[C]C1CC=NC1,56.6 ± 0.5
C/C=N\CC#CN>>CCN1CC1=C=N,61.9 ± 0.5
C/C=N\CC#CN>>C/C=N\CC=C=N,73.9 ± 0.5
C/C=N\CC#CN>>C/C=N\C=C=C=N.[H][H],84.0 ± 0.5
CC(O)CPO.O=C=C1CNO1>>C[C@@H](O)[C@H](PO)[C@@]1(C=O)CNO1,39.3 ± 2.2